Calculated reactions, lowest barriers found (electronic energies, gas phase; reactants and products apart; closed-shell steps only; ±0.03 eV)

CC(C)S[C@@]1(F)CC[C@@H](C)O1
* C=CC.C[C@@H]1CC[C@](F)(S)O1, barrier 3.04 eV, reaction energy 1.09 eV
* C/C=C/CC(O)(F)SC(C)C, barrier 3.46 eV, reaction energy 0.53 eV
* CC(O)C/C=C(\F)SC(C)C, barrier 3.80 eV, reaction energy 0.74 eV
* CCC(C)O/C(F)=[S+]/[C-](C)C, barrier 4.19 eV, reaction energy 2.84 eV

C=CO/C=C\C.NCC=C=S
* C/C=C\OC(C)SC#CCN, barrier 1.26 eV, reaction energy -0.53 eV